Easiest reactions found, calculated (electronic energies, gas phase; relative to separate molecules; ±4 kJ/mol)

reactant: BO.O=C1C=C([N+](=O)[O-])C(=O)O1
product: O=C1C/C(=[N+](/[O-])OBO)C(=O)O1
barrier: 71 kJ/mol
reaction energy: -240 kJ/mol

reactant: BO.O=C1C=C([N+](=O)[O-])C(=O)O1
product: BO[N+]([O-])(O)C1=CC(=O)OC1=O
barrier: 200 kJ/mol
reaction energy: +147 kJ/mol

reactant: BO.O=C1C=C([N+](=O)[O-])C(=O)O1
product: O=C1CC([N+](=O)[O-])=C(OBO)O1
barrier: 227 kJ/mol
reaction energy: -221 kJ/mol

reactant: BO.O=C1C=C([N+](=O)[O-])C(=O)O1
product: O=C1OC(OBO)=CC1[N+](=O)[O-]
barrier: 246 kJ/mol
reaction energy: -199 kJ/mol

reactant: BO.O=C1C=CC(=O)O1
product: O=C1C=CC(OBO)O1
barrier: 82 kJ/mol
reaction energy: -178 kJ/mol

reactant: BO.O=C1C=CC(=O)O1
product: BOC1(O)C=CC(=O)O1
barrier: 173 kJ/mol
reaction energy: -5 kJ/mol

reactant: BO.O=C1C=CC(=O)O1
product: BOC1CC(=O)OC1=O
barrier: 232 kJ/mol
reaction energy: -43 kJ/mol

reactant: BO.O=C1C=CC(=O)O1
product: O=C1CC=C(OBO)O1
barrier: 250 kJ/mol
reaction energy: -172 kJ/mol

reactant: BO.CS(=O)(=O)C1=CC(=O)OC1=O
product: CS(=O)(OBO)=C1CC(=O)OC1=O
barrier: 41 kJ/mol
reaction energy: -140 kJ/mol

reactant: BO.CS(=O)(=O)C1=CC(=O)OC1=O
product: BOC1C(=O)OC(=O)C1=S(C)(=O)O
barrier: 106 kJ/mol
reaction energy: +56 kJ/mol

reactant: BO.CS(=O)(=O)C1=CC(=O)OC1=O
product: BOC(=O)/C=C(\C(=O)O)S(C)(=O)=O
barrier: 163 kJ/mol
reaction energy: -28 kJ/mol

reactant: BO.CS(=O)(=O)C1=CC(=O)OC1=O
product: BOC1(O)C=C(S(C)(=O)=O)C(=O)O1
barrier: 166 kJ/mol
reaction energy: -20 kJ/mol

reactant: BO.CS(=O)(=O)C1=CC(=O)OC1=O
product: CS(=O)(O)=C1C(=O)OC(=O)C1BO
barrier: 172 kJ/mol
reaction energy: -56 kJ/mol

reactant: NO.O=C1C=C(C(F)(F)F)C(=O)O1
product: O=C1OC([O-])=C(C(F)(F)F)C1[NH2+]O
barrier: 39 kJ/mol
reaction energy: +24 kJ/mol

reactant: NO.O=C1C=C(C(F)(F)F)C(=O)O1
product: NOC(=O)/C(=C\C(=O)O)C(F)(F)F
barrier: 136 kJ/mol
reaction energy: -55 kJ/mol

reactant: NO.O=C1C=C(C(F)(F)F)C(=O)O1
product: NOC1(O)C=C(C(F)(F)F)C(=O)O1
barrier: 144 kJ/mol
reaction energy: -43 kJ/mol

reactant: NO.O=C1C=C(C(F)(F)F)C(=O)O1
product: NOC1(O)OC(=O)C=C1C(F)(F)F
barrier: 146 kJ/mol
reaction energy: -40 kJ/mol

reactant: NO.O=C1C=C(C(F)(F)F)C(=O)O1
product: NOC1(C(F)(F)F)CC(=O)OC1=O
barrier: 192 kJ/mol
reaction energy: -73 kJ/mol

reactant: NO.O=C1C=C(Oc2ccccc2)C(=O)O1
product: O=C(/C=C(/Oc1ccccc1)C(=O)O)NO
barrier: 103 kJ/mol
reaction energy: -40 kJ/mol

reactant: NO.O=C1C=C(Oc2ccccc2)C(=O)O1
product: NOC1(Oc2ccccc2)CC(=O)OC1=O
barrier: 188 kJ/mol
reaction energy: -61 kJ/mol

reactant: C[Si](C)(C)C1=CC(=O)OC1=O.NO
product: C[Si](C)(C)/C(=C/C(=O)ON)C(=O)O
barrier: 155 kJ/mol
reaction energy: -42 kJ/mol

reactant: C[Si](C)(C)C1=CC(=O)OC1=O.NO
product: C[Si](C)(C)/C=C/C(=O)OC(=O)NO
barrier: 272 kJ/mol
reaction energy: -3 kJ/mol

reactant: C[Si](C)(C)C1=CC(=O)OC1=O.NO
product: C[Si](C)(C)/C=C/C(=O)OC(=O)ON
barrier: 296 kJ/mol
reaction energy: -1 kJ/mol